Computed activation energies (electronic energies, gas phase; relative to separate molecules; closed-shell steps only; machine-learned potential, ±0.6 kcal/mol)

product, barrier (kcal/mol)

Start: C[C@H]1[C@H](F)[C@@]12OCS2
C=O.C[C@@H]1C(=S)[C@H]1F	39.6
C=S.C[C@@H]1C(=O)[C@H]1F	48.2
C=CC1(CF)OCS1	58.1
CC1=CC12OCS2.F	71.5

Start: CCC(=N)N=N.S=CC1=CNC1
CCC(=N)/N=[NH+]/C1NC/C1=C/[S-]	12.3
CCC1=NNSC(C2=CNC2)N1	15.3
CCC1=NNC(C2=CNC2)SN1	21.6
CCC(=N)NNC1(C=S)C=NC1	25.5
C/C=C(\N=N)NC1(C=S)CNC1	40.8

Start: C[C@H]1C[Si@H]2[C@@H]1C2(C)C
C=[SiH]C(C)(C)/C=C/C	42.1
C=C(C)[Si@@H]1C[C@@H](C)C1	74.3

Start: COC(=N)C(C)S
CC1SC1=N.CO	55.2
CNC(=O)C(C)S	58.9
CC(S)C#N.CO	66.0
CO/C(N)=C(\C)S	70.2